Calculated relative energies of isomers, kJ/mol (electronic energies, gas phase; best shapes found; ±2 kJ/mol)

| isomer | energy |
|---|---|
| CSC([O-])(F)CBr | 0 |
| COC(F)([S-])CBr | 19 |
| CSC(O)(F)[CH-]Br | 159 |